Computed barriers and reaction energies (electronic energies, gas phase; products apart; closed-shell steps only)

C[O:3][PH:1][CH3:2] → C[OH:3].[PH:1]=[CH2:2] (loss of methanol): broken P1–O3, C2–H4; formed O3–H4; reaction energy 1.54 ± 0.01 eV   barrier 2.64 ± 0.01 eV

C[PH:1][O:2][CH3:3] → C[PH2:1].[O:2]=[CH2:3] (loss of formaldehyde): broken P1–O2, C3–H4; formed P1–H4; reaction energy 1.16 ± 0.01 eV   barrier 3.44 ± 0.01 eV

O([PH:1][CH3:2])[CH3:3] → [CH4:2].[O+](=[PH:1])[CH2-:3] (loss of methane): broken P1–C2, C3–H4; formed C2–H4; reaction energy 2.47 ± 0.09 eV   barrier 3.58 ± 0.09 eV

* * *

C[Si@](O)(Cl)[C@:3]1(Cl)C(=[CH2:1])[NH:2]1 → C[Si@](O)(Cl)[C@@:3]1(Cl)C(=[NH:2])[CH2:1]1 ([1,3] shift of a group): broken N2–C3; formed C1–C3; reaction energy -0.23 ± 0.03 eV   barrier 1.29 ± 0.09 eV

C=C1[NH:1][C@@:2]1([Si@@](C)(O)Cl)[Cl:3] → C=C1[N:1]=[C:2]1[Si](C)(O)Cl.[ClH:3] (loss of hydrogen chloride): broken N1–H4, C2–Cl3; formed Cl3–H4; reaction energy 0.91 ± 0.03 eV   barrier 1.86 ± 0.03 eV

C=C1N[C@]1(Cl)[Si@@:1](C)([OH:2])[Cl:3] → C=C1NC1(Cl)[Si:1](C)=[O:2].[ClH:3] (loss of hydrogen chloride): broken Si1–Cl3, O2–H4; formed Cl3–H4; reaction energy 3.02 ± 0.03 eV   barrier 2.71 ± 0.03 eV

* * *

N[CH:3](C=[O:4])[N:2](O)[CH3:1] → N/[CH:3]=C\[OH:4].O[N:2]=[CH2:1] (fragmentation): broken C1–H5, N2–C3; formed O4–H5; reaction energy 0.70 ± 0.02 eV   barrier 2.18 ± 0.02 eV

CN(C(N)[CH:2]=[O:3])[OH:1] → CN1[C@H](N)[C@@H:2]([OH:3])[O:1]1 (rearrangement): broken O1–H4; formed O1–C2, O3–H4; reaction energy 0.33 ± 0.02 eV   barrier 2.21 ± 0.02 eV

NC(C=O)[N:2]([CH3:1])[OH:3] → NC(C=O)[N:2]=[CH2:1].[OH2:3] (loss of water): broken C1–H4, N2–O3; formed O3–H4; reaction energy -0.93 ± 0.02 eV   barrier 2.61 ± 0.02 eV

C[N:1]([OH:2])[CH:3](N)C=O → C/[N:1]=[C:3](/N)C=O.[OH2:2] (loss of water): broken N1–O2, C3–H4; formed O2–H4; reaction energy -1.32 ± 0.02 eV   barrier 2.66 ± 0.02 eV

* * *

C=C=C=N/[N:1]=C(\C#N)[NH:2][CH2:3][NH2:4] → C=C=C=N[NH:1]C(C#N)=[NH:2].[CH2:3]=[NH:4] (fragmentation): broken N2–C3, N4–H5; formed N1–H5; reaction energy 1.18 ± 0.03 eV   barrier 1.56 ± 0.03 eV

C=C=C=N/N=C(\C#N)[NH:1]C[NH2:2] → C=C=C=N[N-]/C(C#N)=[N:1]\C[NH3+:2] ([1,3] hydrogen shift): broken N1–H3; formed N2–H3; reaction energy 1.09 ± 0.03 eV   barrier 1.87 ± 0.03 eV